Calculated barriers for different R in [R]C=COCC(=C)N ([3,3] sigmatropic shift) (electronic energies, gas phase; lowest routes found; ±0.7 kcal/mol)

R = dimethylamino: C=C(N)CO/C=C/N(C)C → C=C(N)CC(C=O)N(C)C

| R | barrier relative to R = H (kcal/mol) | reaction energy (kcal/mol) |
|---|---|---|
| dimethylamino | -3 | -17 |
| methyl | 1 | -18 |
| H | 0 | -18 |
| 4-(trifluoromethyl)phenyl | -3 | -17 |
| trifluoromethoxy | -5 | -21 |
(R = H: 35 kcal/mol)